Computed reactions and their energies (gas phase, electronic energies; reactants and products apart; closed-shell steps only; ±3 kJ/mol)

Start: C=CN(C)C.CCl
→ CCC(Cl)N(C)C: energy change -116 kJ/mol
→ CC(CCl)N(C)C: energy change -82 kJ/mol

* * *

Start: ClCC1CCC1.O=CO
→ CCC(CCl)COC=O: energy change -80 kJ/mol

* * *

Start: COC(C)(Cl)/C=C1\CC1=N
→ C/C(Cl)=C/C1CC1=N.C=O: energy change 13 kJ/mol
→ C[C@]1(Cl)OC[C@H]1[C@H]1CC1=N: energy change -50 kJ/mol
→ COC(C)(Cl)/C=C(\C)C#N: energy change -200 kJ/mol

* * *

Start: CN1CC=C1CCl
→ C=C/C(CCl)=N/C: energy change -68 kJ/mol
→ C=C1C(Cl)CN1C: energy change -33 kJ/mol
→ C[N+]1=CC[C-]1CCl: energy change 101 kJ/mol
→ C[NH+]1CC=C1[CH-]Cl: energy change 179 kJ/mol
→ C.ClCC1=CC=N1: energy change 173 kJ/mol

* * *

Start: C1CC2(NO2)O1
→ O=C1CCON1: energy change -160 kJ/mol
→ O=C1NCCO1: energy change -352 kJ/mol
→ ONC1=CCO1: energy change 33 kJ/mol

* * *

Start: C=CC(CN)SC(C)(C)OC
→ C/C=C/SC(C)(C)OC.C=N: energy change 78 kJ/mol
→ COC(C)(C)SC1CCNC1: energy change -46 kJ/mol
→ C=CCSC(C)(C)OC.C=N: energy change 102 kJ/mol

* * *

Start: C=CC=C.COCCCl
→ C=C[C@H](C)[C@H](CCl)OC: energy change -88 kJ/mol
→ C/C=C\CCOCCCl: energy change -97 kJ/mol
→ C=CC(C)COCCCl: energy change -93 kJ/mol
→ C/C=C\CC(Cl)COC: energy change -92 kJ/mol
→ C=CC(CCCCl)OC: energy change -94 kJ/mol
→ C=C[C@H](C)[C@@H](Cl)COC: energy change -91 kJ/mol
→ CC/C=C/COCCCl: energy change -95 kJ/mol
→ C=C[C@H](C)[C@H](Cl)COC: energy change -94 kJ/mol
→ C=C/C=C\CCCl.CO: energy change -37 kJ/mol

* * *

Start: CC#CCCl.Cl
→ C/C(Cl)=C\CCl: energy change -126 kJ/mol
→ C/C=C(/Cl)CCl: energy change -121 kJ/mol